Isomers, calculated energies in kcal/mol (electronic energies, gas phase; best shapes found; from a machine-learned potential, ±0.8 kcal/mol)

| isomer | energy |
|---|---|
| C=NC(=O)C1=NC(C)=C(C)C1 | 0.0 |
| C=NC(=O)C1=NC(C)C(C)=C1 | 0.9 |
| C=NC(=O)C1=NC(C)=CC1C | 2.2 |
| C=NC(=O)C1=NC(C)(C)C=C1 | 2.3 |
| C=NC(=O)C1=CC(C)C(C)=N1 | 2.5 |
| C=NC(=O)C1=NC(=C)C(C)C1 | 5.1 |
| C=NC(=O)C1=N[C@H](C)[C@H]2C[C@@H]12 | 14.1 |
| C=[N+]1C([O-])=C2N=C(C)[C@H](C)[C@H]21 | 45.7 |

| isomer | energy |
|---|---|
| C=C1CCCN(C=O)C1 | 0.0 |
| C=CN(C=O)CC(=C)C | 15.3 |
| C=C(C)CC/C=N\C=O | 21.9 |
| C=CCC(=C)C/N=C/O | 28.6 |
| C=C1CCC/N=C/OC1 | 37.0 |
| OC1CC2=CCCN1C2 | 42.2 |